[3+2] cycloaddition: 10 computed examples (electronic energies, gas phase; relative to the pair in contact)

barrier, reaction energy in kJ/mol
C/N=C\C=O.[N-]=[N+]=[N-]>>C/N=C\C1N=N[N-]O1  90 ± 2  84 ± 2
C/N=C\C=O.[N-]=[N+]=[N-]>>CN1[N-]N=NC1C=O  90 ± 2  26 ± 2
C/N=C/C=O.[N-]=[N+]=[N-]>>CN1N=N[N-]C1C=O  97 ± 2  50 ± 3
C/N=C/C=O.[N-]=[N+]=[N-]>>C/N=C/C1N=N[N-]O1  106 ± 2  101 ± 2
C=NCC(N)=O.[N-]=[N+]=[N-]>>NC(=O)CN1CN=N[N-]1  122 ± 3  70 ± 3
C=NCc1ccc(C#N)cc1.[N-]=[N+]=[N-]>>N#Cc1ccc(CN2CN=N[N-]2)cc1  125 ± 4  73 ± 4
C=NC.[N-]=[N+]=[N-]>>CN1C[N-]N=N1  129 ± 2  70 ± 2
C=NC.[N-]=[N+]=[N-]>>CN1CN=N[N-]1  130 ± 2  70 ± 2
C=NCc1ccc(C#N)cc1.[N-]=[N+]=[N-]>>C=NCC1=CC=C(C#N)[C@@H]2N=N[N-][C@H]12  166 ± 4  125 ± 4
C=NCC(N)=O.[N-]=[N+]=[N-]>>C=NCC1(N)[N-]N=NO1  206 ± 3  192 ± 3